Loss of ethylene, calculated (gas phase, electronic energies; products apart; closed-shell steps only; ±0.6 kcal/mol)

(reaction energy; kcal/mol)
CC/C=C(\CC)C(Cl)CC>>C=C.CCC/C(=C/Cl)CC  27.7
C=CC(=C)CN(C)CC>>C=C.C=CC(=C)CNC  22.4
C=CC(N)(Cl)CC>>C/C=C(/N)Cl.C=C  27.7
CCN(C)B(C)C#CS>>C=C.CNB(C)C#CS  20.4
CCC1=NN1CC>>C=C.CCC1N=N1  10.0
CCC(C)(C#CN=O)/C=N/C>>C/N=C/C(C)=C=CN=O.C=C  17.9